Calculated reactions, lowest barriers found (gas phase, electronic energies; reactants and products apart)

Reactant: C=C1N=CN=N1.N#CC(O)CF
Product: O[C@@H](CF)C1=NCC2=N[C@H]1N=N2
Barrier: 31.6 ± 0.8 kcal/mol
Reaction energy: +26.9 ± 0.8 kcal/mol

Reactant: C=C1N=CN=N1.N#CC(O)CF
Product: Cc1ncnn1C(O)(C#N)CF
Barrier: 34.8 ± 2.2 kcal/mol
Reaction energy: -48.3 ± 0.8 kcal/mol

Reactant: C=C1N=CN=N1.N#CC(O)CF
Product: C=C1N=N[C@@H](O[C@@H](C#N)CF)N1
Barrier: 39.2 ± 0.9 kcal/mol
Reaction energy: -8.9 ± 0.8 kcal/mol

Reactant: C=C1N=CN=N1.N#CC(O)CF
Product: O[C@@H](CF)C1=N[C@H]2N=NC(=N2)C1
Barrier: 44.2 ± 0.9 kcal/mol
Reaction energy: +28.5 ± 0.9 kcal/mol

Reactant: C=C1N=CN=N1.N#CC(O)CF
Product: CC1=N[C@@H](O[C@@H](C#N)CF)N=N1
Barrier: 71.6 ± 0.8 kcal/mol
Reaction energy: -12.4 ± 0.8 kcal/mol

Reactant: C/C(N)=C(/C)S.CC1(C)C=N1
Product: C=C(N)[C@@](C)(S)[C@H]1NC1(C)C
Barrier: 22.1 ± 0.8 kcal/mol
Reaction energy: -30.2 ± 0.8 kcal/mol

Reactant: C/C(N)=C(/C)S.CC1(C)C=N1
Product: C=C(N)[C@@](C)(S)[C@@H]1NC1(C)C
Barrier: 24.8 ± 0.8 kcal/mol
Reaction energy: -28.8 ± 0.8 kcal/mol

Reactant: CC(F)=C=C(C)N(C)O
Product: C/N=C(C)\C(O)=C(/C)F
Barrier: 51.9 ± 0.7 kcal/mol
Reaction energy: -51.5 ± 0.6 kcal/mol

Reactant: CC(F)=C=C(C)N(C)O
Product: C=NC(C)=C=C(C)F.O
Barrier: 56.7 ± 0.6 kcal/mol
Reaction energy: -21.2 ± 0.6 kcal/mol

Reactant: CC(F)=C=C(C)N(C)O
Product: C/C(F)=C\C(C)=[N+](/C)[O-]
Barrier: 61.2 ± 2.1 kcal/mol
Reaction energy: -20.4 ± 0.6 kcal/mol